Isomers, calculated energies in kcal/mol (electronic energies, gas phase; best shapes found; from a machine-learned potential)

| isomer | energy |
|---|---|
| COC1SCC1=O | 0.0 |
| CO/C=C(\O)C=S | 1.1 ± 0.5 |
| CO/C=C(/O)C=S | 4.0 ± 0.5 |
| COCC(=O)C=S | 7.5 ± 0.5 |
| COCC(O)=C=S | 21.1 ± 0.5 |
| [O-]C1=C[SH+]COC1 | 30.0 ± 0.5 |

| isomer | energy |
|---|---|
| NCCN1N=CC(=O)C1=O | 0.0 |
| N=CCn1[nH]cc(O)c1=O | 0.3 ± 0.7 |
| C=NC1NN(C)C(=O)C1=O | 11.3 ± 0.8 |
| O=C1C(=O)N2CCNC1N2 | 12.4 ± 0.7 |
| O=C1[C@H]2NN3CCN2[C@]13O | 34.6 ± 0.7 |

| isomer | energy |
|---|---|
| CCCC(C)[C+](C)C | 0.0 |
| CC(C)[CH+]C(C)(C)C | 7.6 ± 0.3 |
| C[CH+]CCC(C)(C)C | 11.7 ± 0.3 |

| isomer | energy |
|---|---|
| C/C(C=N)=C\C=O | 0.0 |
| C=C(C=N)/C=C\O | 2.2 ± 0.5 |
| N=C[C@H]1C[C@@H]1C=O | 8.8 ± 0.5 |
| N/C=C1/CC1C=O | 21.8 ± 0.5 |